Calculated start, saddle point and product (electronic energies, gas phase; ±0.5 kcal/mol)

C=C=C(C)NC=O → C=C=C(C)/N=C/O ([1,3] hydrogen shift)

14
reactant, positions in Å
C -2.37 0.02 -0.25
C -1.07 -0.10 -0.26
C 0.23 -0.27 -0.25
C 0.89 -1.54 -0.68
N 1.12 0.73 0.21
C 0.80 1.75 1.04
O 1.57 2.63 1.36
H -2.95 -0.23 0.63
H -2.91 0.36 -1.12
H 1.44 -1.99 0.15
H 0.16 -2.25 -1.04
H 1.60 -1.35 -1.49
H 2.07 0.71 -0.13
H -0.24 1.69 1.41

14
transition state, 44.7 kcal/mol above the reactant
C -2.43 -0.06 -0.35
C -1.13 -0.20 -0.29
C 0.18 -0.35 -0.24
C 0.89 -1.59 -0.68
N 1.02 0.68 0.22
C 0.77 1.66 1.05
O 1.80 2.41 1.12
H -3.06 -0.31 0.49
H -2.91 0.31 -1.25
H 1.44 -2.02 0.16
H 0.18 -2.32 -1.06
H 1.61 -1.35 -1.46
H 2.12 1.45 0.26
H -0.15 1.83 1.61

14
product, 9.2 kcal/mol relative to the reactant
C -2.41 0.17 -0.41
C -1.14 -0.13 -0.32
C 0.15 -0.41 -0.31
C 0.70 -1.76 -0.61
N 1.13 0.59 -0.06
C 0.93 1.37 0.91
O 1.77 2.37 1.21
H -3.06 0.10 0.45
H -2.85 0.48 -1.35
H 1.27 -2.14 0.24
H -0.10 -2.47 -0.84
H 1.38 -1.70 -1.46
H 2.48 2.34 0.55
H 0.08 1.33 1.60

Bond lengths, start to saddle to product (Å; atoms in order): N5-H13 1.01, 1.33, 2.29; O7-H13 2.48, 1.33, 0.97